Computed reactions and their energies (gas phase, electronic energies; reactants and products apart; closed-shell steps only; machine-learned potential, ±3 kJ/mol)

reactant: C[C@@H]1S[C@@H]2N1[NH:1]2.NC1([CH:3]=[CH2:2])CO1
product: C[C@@H]1S[C@@H]2N1[N:1]2[C@@H:3]([C@@]1(N)CO1)[CH3:2]
bonds: broken N1–H4; formed N1–C3, H4–C2
reaction energy: -104 kJ/mol


reactant: C[C@H](SP)[C@:1](OCO)([SH:2])[Cl:3]
product: CC(SP)[C:1](OCO)=[S:2].[ClH:3]
bonds: broken C1–Cl3, S2–H4; formed Cl3–H4
reaction energy: +7 kJ/mol

reactant: C[C@H:1](SP)[C@@:2](S)(OCO)[Cl:3]
product: C/[C:1](SP)=[C:2](\S)OCO.[ClH:3]
bonds: broken C1–H4, C2–Cl3; formed Cl3–H4
reaction energy: +68 kJ/mol

reactant: C[C@H](SP)[C@@:1](Cl)([SH:2])[O:3]CO
product: CC(SP)[C:1](Cl)=[S:2].OC[OH:3]
bonds: broken C1–O3, S2–H4; formed O3–H4
reaction energy: +41 kJ/mol

reactant: C[C@H](SP)[C@](S)(Cl)[O:1][CH2:2][OH:3]
product: C[C@H](SP)[C@](S)(Cl)[OH:1].[CH2:2]=[O:3]
bonds: broken O1–C2, O3–H4; formed O1–H4
reaction energy: +52 kJ/mol


reactant: CC(C)(F)B[NH:1]C=[NH:2]
product: CC(C)(F)B/[N:1]=C/[NH2:2]
bonds: broken N1–H3; formed N2–H3
reaction energy: +57 kJ/mol

reactant: C[C:1](F)([CH3:2])[BH:3]NC=N
product: C[C:1](F)=[CH2:2].N=CN[BH2:3]
bonds: broken C1–B3, C2–H4; formed B3–H4
reaction energy: +131 kJ/mol

reactant: CC(C)(F)[BH:1][NH:2][CH:3]=[NH:4]
product: CC(C)(F)[B:1]=[NH:2].[CH:3]#[N:4].[H:5][H:6]
bonds: broken B1–H5, N2–C3, N4–H6; formed H5–H6
reaction energy: +228 kJ/mol

reactant: CC(C)(F)B[NH:1][CH:2]=N
product: CC(C)(F)B[NH2:1].[NH+]#[C-:2]
bonds: broken N1–C2, C2–H3; formed N1–H3
reaction energy: +112 kJ/mol